Isomers by computed energy, kcal/mol (gas phase, electronic energies; best shapes found)

isomer,energy
CC1CCC(Br)=CO1,0.0
CC1(C)CC(Br)=CO1,1.9 ± 0.6
C#CC(Br)OC(C)C,38.3 ± 0.6
CC(C)OC=C=CBr,38.5 ± 0.6
CC(C)OC1C=C1Br,53.6 ± 0.6

isomer,energy
O=C1CC=C/C(=C/[S-])[NH+]=N1,0.0
O=C1CC=C/C(=C/S)N=N1,9.6 ± 0.7
O=C1CC2C=C(C=[SH+])[N-]N12,48.3 ± 2.1
O=C1CC=CC2=NN1C2S,51.6 ± 0.7